Computed reactions and their energies (gas phase, electronic energies; reactants and products apart; machine-learned potential)

Start: CN1N=C1CF
→ CN=C=NCF: ΔE -211 ± 2 kJ/mol
→ C=NC(=N)CF: ΔE -212 ± 2 kJ/mol
→ C=N.N#CCF: ΔE -152 ± 2 kJ/mol
→ CN1C(=N)C1F: ΔE -112 ± 2 kJ/mol
→ CNC1=NC1F: ΔE -149 ± 2 kJ/mol


Start: NC1CS/C1=N\CO
→ C=O.N=C1SCC1N: ΔE 76 ± 2 kJ/mol
→ NC1CS1.[C-]#[N+]CO: ΔE 141 ± 2 kJ/mol
→ C=S.NC=C=NCO: ΔE 219 ± 2 kJ/mol
→ [NH3+]C1[CH-]S/C1=N\CO: ΔE 273 ± 2 kJ/mol
→ NC(=C=NCO)CS: ΔE 90 ± 2 kJ/mol
→ CS/C(C=N)=N\CO: ΔE 26 ± 2 kJ/mol


Start: C#CC/N=N/C.C/C(CF)=N\O
→ C#C/C=N/N(C)C(C)(CF)NO: ΔE -37 ± 4 kJ/mol
→ C=C(CF)N(O)C(=C)C/N=N/C: ΔE -77 ± 4 kJ/mol
→ C/N=N/C/C=C/N(O)/C(C)=C\F: ΔE -79 ± 4 kJ/mol
→ C/N=N/C=C=CN(O)C(C)CF: ΔE -35 ± 4 kJ/mol
→ C=C(CF)N(O)/C=C/C/N=N/C: ΔE -85 ± 4 kJ/mol


Start: CC(O)=C=C(C)C#N
→ CC(=O)/C=C(/C)C#N: ΔE -103 ± 2 kJ/mol
→ CC(=O)/C=C(\C)C#N: ΔE -101 ± 2 kJ/mol
→ CC#CC(C)=O.[C-]#[NH+]: ΔE 136 ± 2 kJ/mol
→ C=C(O)/C=C(/C)C#N: ΔE -67 ± 2 kJ/mol
→ C.CC(=O)C#CC#N: ΔE 65 ± 2 kJ/mol
→ C.CC(=C=C=O)C#N: ΔE 70 ± 2 kJ/mol


Start: CCS/C=C(\C)NC
→ C=C.CNC(C)C=S: ΔE 137 ± 2 kJ/mol
→ CCSC/C(C)=N/C: ΔE -4 ± 2 kJ/mol
→ C=C(C=S)NC.CC: ΔE 70 ± 2 kJ/mol
→ [CH2-]/C(=C\SCC)[NH2+]C: ΔE 236 ± 2 kJ/mol
→ CN[C@@H](C)[C@H]1CCS1: ΔE 23 ± 2 kJ/mol


Start: CC(C)/N=C(/N)C(C)C(=O)Cl
→ CC(C)NC(=N)C(C)C(=O)Cl: ΔE -8 ± 3 kJ/mol


Start: BrCC1C=N1.O=C=C=NO
→ O=C1/C(=N\O)[C@@H]2[C@@H](CBr)N12: ΔE -230 ± 3 kJ/mol
→ N#CC(=O)N1[C@H](CBr)[C@@H]1O: ΔE -426 ± 3 kJ/mol
→ O=C1N=CC(CBr)/C1=N\O: ΔE -390 ± 3 kJ/mol


Start: C=CC(S)(CO[SiH3])CSC
→ CSC[C@@]1(CO[SiH3])S[C@H]1C: ΔE -31 ± 3 kJ/mol
→ C=C/C(=C\SC)CO[SiH3].S: ΔE 64 ± 3 kJ/mol
→ C=CC(=S)CO[SiH3].CSC: ΔE 82 ± 3 kJ/mol
→ [SiH3]OCC1(S)CCCSC1: ΔE -98 ± 3 kJ/mol